Calculated reaction path (electronic energies, gas phase; ±3 kJ/mol)

N#CCCCC(=O)C=O → O=C1CCC=C=NC1O

16
reactant, positions in Å
N -1.700 -0.427 -1.958
C -0.930 -0.964 -1.284
C 0.075 -1.587 -0.422
C 1.273 -0.665 -0.168
C 0.969 0.510 0.766
C -0.000 1.498 0.167
O 0.323 2.365 -0.613
C -1.467 1.414 0.582
O -1.852 0.662 1.443
H 0.405 -2.506 -0.904
H -0.406 -1.857 0.518
H 2.061 -1.263 0.288
H 1.656 -0.290 -1.118
H 0.569 0.139 1.709
H 1.892 1.054 0.958
H -2.126 2.108 0.040

16
transition state, 214 kJ/mol above the reactant
N -1.397 0.109 -1.627
C -0.807 -0.853 -1.245
C -0.023 -1.529 -0.343
C 1.297 -0.803 -0.120
C 1.109 0.589 0.544
C -0.010 1.475 0.015
O 0.170 2.568 -0.469
C -1.418 0.940 0.196
O -1.578 0.008 1.072
H -0.105 -2.597 -0.221
H -0.931 -0.834 0.722
H 1.939 -1.401 0.524
H 1.825 -0.666 -1.064
H 0.899 0.438 1.605
H 2.026 1.165 0.454
H -2.255 1.585 -0.036

16
product, 139 kJ/mol relative to the reactant
N -1.468 0.026 -1.227
C -0.822 -0.989 -0.977
C 0.206 -1.676 -0.530
C 1.420 -0.771 -0.370
C 1.080 0.443 0.533
C -0.000 1.402 0.023
O 0.280 2.517 -0.345
C -1.472 0.928 -0.030
O -1.898 0.331 1.150
H 0.170 -2.703 -0.208
H -1.394 -0.479 1.281
H 2.235 -1.327 0.089
H 1.774 -0.417 -1.337
H 0.779 0.070 1.515
H 1.968 1.059 0.666
H -2.117 1.775 -0.227

Bond lengths, start to saddle to product (Å; atoms in order): C3–H11 1.09, 1.56, 2.70; N1–C8 3.15, 2.00, 1.50; O9–H11 3.05, 1.12, 0.96